Calculated reaction energies (gas phase, no zero-point energy; reactants and products apart; closed-shell steps only; machine-learned potential, ±0.6 kcal/mol)

C=C(O)C(=C)Br.CC(C)=C=C=O

| product | reaction energy (kcal/mol) |
|---|---|
| C=C(Br)C(=O)CC(=O)C=C(C)C | -49.6 |
| C=C(C)C(=C=O)C(C)(O)C(=C)Br | -33.0 |


C=C(C)/C(=C\F)NC

| product | reaction energy (kcal/mol) |
|---|---|
| CNC1=C(C)CC1F | +0.6 |
| C=C(C)/C(CF)=N\C | -2.9 |
| C=C1CC1(CF)NC | +20.4 |
| C=[NH+][C-](CF)C(=C)C | +19.4 |


C#C[C@](O)(CC)O[C@@]1(C)CO1

| product | reaction energy (kcal/mol) |
|---|---|
| C#CC(=O)CC.CC1(O)CO1 | +8.0 |
| C#C[C@](O)(CC)O[C@H](C)C=O | -14.0 |
| CCC(O)=C=CCOC(C)=O | -38.5 |
| C#C[C@](O)(CC)O[C@@H](C)C=O | -15.6 |
| C#C.CCC(=O)OC1(C)CO1 | -0.3 |
| C=C.C=C=C(O)OC1(C)CO1 | +30.8 |


C#C[C@H](OC)[C@@H](C)S

| product | reaction energy (kcal/mol) |
|---|---|
| C=C=COC.CC=S | +22.0 |
| C=C=CC(C)S.C=O | +8.3 |
| COC1=CCSC1C | -37.4 |
| C=C=COC.C=CS | +24.7 |
| C=C1S[C@H](C)[C@H]1OC | -19.2 |


CS/C(C)=C(/C)C(P)CON

| product | reaction energy (kcal/mol) |
|---|---|
| C.CC(=S)/C(C)=C(/P)CON | +15.0 |
| CS[C@H](C)[C@@]1(C)NOC[C@@H]1P | -13.4 |
| CS[C@]1(C)NOC[C@H](P)[C@@H]1C | -12.7 |


C=NC(OC)/C(C)=C(/O)CC

| product | reaction energy (kcal/mol) |
|---|---|
| C=O.CC/C(O)=C(C)\C=N\C | +4.5 |
| C=C/C(O)=C(/C)C(NC)OC | +2.3 |
| C=N[C@H](OC)[C@@H](C)C(=O)CC | -11.7 |
| C=N/C=C(/C)C(=O)CC.CO | +5.5 |
| CCC(=O)[C@]1(C)[C@H](OC)N1C | +1.7 |


C[C@H]1S[C@@H]2C(=O)[C@]12F

| product | reaction energy (kcal/mol) |
|---|---|
| CC1SC=C1C(=O)F | -48.2 |
| CC1SC(=O)C=C1F | -59.4 |


C[C@H](F)[C@@](C)(Cl)CCF

| product | reaction energy (kcal/mol) |
|---|---|
| C/C(=C\CF)C(C)F.Cl | +20.3 |
| C/C(F)=C(/C)CCF.Cl | +17.5 |
| C=C[C@](C)(Cl)[C@H](C)F.F | +12.7 |
| C=CC(C)(Cl)CCF.F | +16.9 |
| C[C@H](F)[C@@H](CCl)CCF | +3.3 |


C1=C[SiH2]NN=1.OCC(O)(S)Cl

| product | reaction energy (kcal/mol) |
|---|---|
| OCC(O)(Cl)SN1C=C[SiH2]N1 | -61.4 |
| ClC1C=NN[SiH2]1.O=C(S)CO | -66.2 |


CC1C(N)=CNC1(C)C

| product | reaction energy (kcal/mol) |
|---|---|
| C=C(C)C(C)/C(N)=C\N | +13.5 |
| CC1C(=N)CNC1(C)C | -3.4 |
| C.CC1=NC=C(N)C1C | +8.6 |


C/C(C=N)=C\F.CC(N)([SiH3])Cl

| product | reaction energy (kcal/mol) |
|---|---|
| C/C(=C/N[SiH2]C(C)(N)Cl)CF | -40.6 |
| C[C@]([SiH3])(Cl)N[C@@](C)(C=N)CF | -11.1 |


C=C(C)/N=C/N.F[C@H]1[C@H]2C[C@@]12F

| product | reaction energy (kcal/mol) |
|---|---|
| CC(C)=N[C@@H](N)[C@]12C[C@@]1(F)[C@H]2F | -15.0 |
| CC(C)=N[C@@H](N)[C@@H]1[C@@H]2[C@H](F)[C@]12F | -14.5 |
| CC(C)=N[C@@H](N)[C@]1(F)[C@H]2C[C@]21F | -14.9 |
| CC1=N[C@@H](N)C[C@@]2(F)[C@@H](F)[C@H]2C1 | -49.6 |
| C[C@@H](C[C@]1(F)[C@H]2C[C@]21F)/N=C/N | -23.6 |